Substituent effects on [R]C(C)(C)C[OH2+] (loss of water), computed (electronic energies, gas phase; products in contact; lowest routes found; machine-learned potential, ±0.017 eV)

R = silyl: CC(C)([SiH3])C[OH2+] → CC[C+](C)[SiH3].O

| R | barrier (eV) | reaction energy (eV) |
|---|---|---|
| silyl | 0.58 | 0.19 |
| isopropyl | 0.58 | -0.20 |
| tert-butyl | 0.59 | -0.20 |
| aminomethyl | 0.60 | -0.08 |
| cyclopropyl | 0.71 | -0.59 |
| allyl | 0.98 | 0.25 |
| chloro | 1.07 | 0.23 |
| bromo | 1.10 | 0.30 |